Calculated relative energies of isomers, kcal/mol (gas phase, no zero-point energy; best shapes found; from a machine-learned potential)

isomer,energy
CCC(=O)C(Br)C(=N)C(C)C,0.0
C/C=C(O)/C(Br)=C(\N)C(C)C,11.6 ± 0.8
CC(C)C(=N)[C@]1(Br)[C@H](C)[C@H]1O,23.5 ± 0.8
C/C=C(\O)[C-](Br)C([NH3+])=C(C)C,63.6 ± 0.8

isomer,energy
C=C=C(CO)C(C)=O,0.0
C=C(C#CC)OCO,20.0 ± 0.3
C=C=C=C(C)OCO,24.7 ± 0.3

isomer,energy
C#C[C@H]1C(=O)OC(=O)[C@@H]1C,0.0
C#CC(=C=O)CC(=O)OC,31.2 ± 0.4
C#C/C(C=O)=C/C(=O)OC,32.7 ± 0.4
C#CC1C=C(OC)OC1=O,33.5 ± 0.4

isomer,energy
CC(=N)[C@H]1CCC[C@@H](N)C1,0.0
C/C(N)=C1\CCCC(N)C1,3.4 ± 0.7
C=C(N)C(=C)CC(N)CC,22.1 ± 0.7

isomer,energy
CC1=CC(F)C(=O)N1,0.0
CC1=CC(F)C(O)=N1,13.1 ± 0.6
CC(=N)/C=C(/F)C=O,27.6 ± 0.6
CC1=[NH+]C([O-])=C(F)C1,36.7 ± 0.6

isomer,energy
CC1=NCCC=C1CCO,0.0
CC1=NCCC/C1=C\CO,1.0 ± 0.7
CC1=C(CCO)CCC=N1,1.3 ± 0.7
CC1=NC[C@H]2C[C@@]12CCO,7.8 ± 0.7
CC1=NCCC[C@]12C[C@H]2O,8.5 ± 0.7
CC1=N[C@H]2C[C@H]2[C@H]1CCO,10.0 ± 0.7
C[C@H]1N=CCC[C@@]12CCO2,10.4 ± 0.7

isomer,energy
CCOCC(=O)C(C)C,0.0
CCOCC(O)=C(C)C,9.0 ± 0.4
CCO/C=C(/O)C(C)C,11.3 ± 0.4

isomer,energy
C#CCC(=C)/C=C\ON=O,0.0
C#CCC1=CC=[N+]([O-])OC1,2.4 ± 0.7
C#CCC(=C)/C=C\[N+](=O)[O-],4.6 ± 0.7
C#CC[C@]12C[C@H]1C=[N+]([O-])O2,10.5 ± 0.7
C#CCC(=C)C=C=[N+]([O-])O,37.8 ± 0.7

isomer,energy
CC#CC(N)F,0.0
CC(F)=C=CN,3.7 ± 0.4
C=C[C-]1[NH2+]C1F,49.5 ± 0.4

isomer,energy
COCC(=O)CCC(=O)F,0.0
C=CC(F)OC(=O)COC,18.6 ± 0.7
COCC(=O)OC/C=C/F,23.6 ± 0.7
C=CC(F)O/C(O)=C/OC,41.8 ± 0.7